[1,3] hydrogen shift: 15 computed examples (gas phase, electronic energies; closed-shell steps only; from a machine-learned potential, ±0.03 eV)

(barrier, reaction energy; eV)
[CH2+]/C=C\C(CO)CCl → C=C/C=C(\C[OH2+])CCl: 1.10, -0.48
C=C=C(O)N/C(C)=C/N → C=CC(=O)N/C(C)=C/N: 1.29, -1.80
C=NC(S)=C=CO → C=[NH+]C([S-])=C=CO: 1.31, +0.58
OC1=NSCC1 → O=C1CCSN1: 1.85, -0.19
NC(=S)NC1=CNOCC1=O → [NH3+]/C([S-])=N/C1=CNOCC1=O: 2.01, +1.25
COC1C(=O)OCC1S(C)=O → COC1C(=O)OC[C-]1[S+](C)O: 2.24, +1.22
CC(C=O)[SiH2]C=S → CC(C=O)/[SiH]=C\S: 2.28, +0.71
C/[O+]=C/C(N)=O → C/[O+]=C/C(=N)O: 2.39, +0.52
CC(C=O)[SiH2]C=S → C/C(=C/O)[SiH2]C=S: 2.69, +0.23
CC(=O)[C@H]1C(=O)OC[C@@H]1S → CC(=O)C1=C(O)OCC1S: 3.15, +0.65
CC(=N)[C@H]1NCN=C[C@H]1C → C=C(N)[C@H]1NCN=C[C@H]1C: 3.15, +0.21
CS[C@H]1C(=O)OC[C@@H]1Br → CSC1=C(O)OCC1Br: 3.32, +0.65
CC1=NCC=N1 → C=C1N=CCN1: 3.39, +0.51
C#C[C@H]1COC(=O)[C@H]1S → C#CC1COC(O)=C1S: 3.41, +0.80
C=C(C)[C@H]1C(=O)OC[C@H]1S → C=C(C)C1=C(O)OCC1S: 3.47, +0.71